Reactions found by calculation (gas phase, electronic energies; reactants and products apart; closed-shell steps only; ±0.6 kcal/mol)

C=C[C@H]1[C@@H](C)N[C@H:2]([Br:3])[SiH2:1]1>>C=C[C@H]1[C@@H](C)N[CH:2]=[SiH:1]1.[BrH:3]
broken Si1-H4, C2-Br3; formed Br3-H4
barrier 35.8 kcal/mol   ΔE = +44.0 kcal/mol

Br[C@H]1N[C@H:3]([CH3:4])[C@H:2](C=[CH2:1])[SiH2]1>>BrC(N[CH:3]=[CH2:4])[SiH2]/[CH:2]=C/[CH3:1]
broken C2-C3, C4-H5; formed C1-H5
barrier 53.4 kcal/mol   ΔE = +11.9 kcal/mol

C=C[C@H]1[C@@H](C)[NH:2][C@H](Br)[SiH2:1]1>>C=C[C@H]1[C@@H](C)[NH2+:2][C@H](Br)[SiH-:1]1
broken Si1-H3; formed N2-H3
barrier 66.7 kcal/mol   ΔE = +47.2 kcal/mol

C=C[C@@H]1[SiH2][C@@H](Br)[NH:1][C@@H:2]1[CH3:3]>>C=CC([SiH2]C(Br)[NH2:1])[CH:2]=[CH2:3]
broken N1-C2, C3-H4; formed N1-H4
barrier 79.1 kcal/mol   ΔE = +13.5 kcal/mol

C[C@@H]1[C@H]([CH:2]=[CH2:1])[SiH2][C@@H](Br)[NH:3]1>>C[C@@H]1[C@H]2[SiH2][C@@H](Br)[N:3]1[C@H:2]2[CH3:1]
broken N3-H4; formed C1-H4, C2-N3
barrier 97.3 kcal/mol   ΔE = +24.8 kcal/mol


CC/[CH:1]=C(\PC)[OH:2]>>CC[CH2:1]C(PC)=[O:2]
broken O2-H3; formed C1-H3
barrier 59.5 kcal/mol   ΔE = -11.6 kcal/mol

CC/C=[C:1](/[OH:2])[PH:3]C>>CCC=[C:1]=[P:3]C.[OH2:2]
broken C1-O2, P3-H4; formed O2-H4
barrier 63.1 kcal/mol   ΔE = +20.5 kcal/mol

CC/[CH:1]=C(/[OH:2])[PH:3]C>>CC[CH:1]1C(=[O:2])[P:3]1C.[H:4][H:5]
broken O2-H4, P3-H5; formed C1-P3, H4-H5
barrier 68.0 kcal/mol   ΔE = +34.3 kcal/mol


C[C@H]1CCC[O:1][C@:2]1(C)[CH2:3]N>>CC(CCC[OH:1])/[C:2](C)=[CH:3]/N
broken O1-C2, C3-H4; formed O1-H4
barrier 72.5 kcal/mol   ΔE = +11.7 kcal/mol

C[C@H]1CCC[O:1][C@@:2]1(CN)[CH3:3]>>CC(CCC[OH:1])[C:2](CN)=[CH2:3]
broken O1-C2, C3-H4; formed O1-H4
barrier 74.4 kcal/mol   ΔE = +17.7 kcal/mol


CC(OC(=[OH+])[CH2:1]C(C)C)=[O:2]>>CC(O/C(O)=[CH:1]/C(C)C)=[OH+:2]
broken C1-H3; formed H3-O2
barrier 34.7 kcal/mol   ΔE = +21.0 kcal/mol


F[O:3][C:2]1([NH2:1])CSCO1>>C1O[C:2](=[NH:1])CS1.F[OH:3]
broken N1-H4, C2-O3; formed O3-H4
barrier 39.2 kcal/mol   ΔE = +16.3 kcal/mol

FO[C:2]1([NH2:1])CSC[O:3]1>>FO[C:2](CSC[OH:3])=[NH:1]
broken N1-H4, C2-O3; formed O3-H4
barrier 51.6 kcal/mol   ΔE = +9.9 kcal/mol


C1=CC12C[SiH2:1]2.CNC(N=[CH2:2])=[NH:3]>>CN/C(=N/[CH3:2])[NH:3][SiH:1]1CC12C=C2
broken Si1-H4; formed Si1-N3, H4-C2
barrier 20.0 kcal/mol   ΔE = -41.9 kcal/mol